Computed reactions, easiest found (gas phase, no zero-point energy; reactants and products apart; closed-shell steps only; machine-learned potential)

reaction, barrier, reaction energy (kJ/mol)
C=CCC(C)(C)C(=C)O>>CC1CC(=O)C(C)(C)C1  177 ± 2  -131 ± 2
C=CCC(C)(C)C(=C)O>>CC1(C)CCCCC1=O  187 ± 2  -134 ± 2
C=CCC(C)(C)C(=C)O>>C=C1OC(C)CC1(C)C  216 ± 2  -63 ± 2
C=CCC(C)(C)C(=C)O>>C=C(C)C(=C)O.C=CC  237 ± 2  +85 ± 2
C=CCC(C)(C)C(=C)O>>C=CCC(C)(C)C(C)=O  255 ± 2  -46 ± 2
C=CCC(C)(C)C(=C)O>>C=C=C.CC(C)=C(C)O  288 ± 2  +144 ± 2
C=CCC(C)(C)C(=C)O>>CC1=C(O)CCC(C)C1  380 ± 8  -98 ± 2
C#COC(C)N.CC(F)BO>>C=C1OC(C)[NH2+][B-]1(O)C(C)F  100 ± 3  -267 ± 3
CC=C=NCC1=CC1>>CC#CN1CC12CC2  233 ± 2  +26 ± 2
CC=C=NCC1=CC1>>C/C=C\N1CC12C=C2  245 ± 2  +63 ± 2
CC=C=NCC1=CC1>>C/C=C\N=C\C1=CC1  287 ± 2  -58 ± 2
O=C1CCC(Cl)N1>>Cl.O=C1CCC=N1  148 ± 2  +107 ± 2
O=C1CCC(Cl)N1>>OC1=NC(Cl)CC1  221 ± 2  +53 ± 2
O=C1CCC(Cl)N1>>O=C1CC(Cl)CN1  297 ± 2  +18 ± 2
O=C1CCC(Cl)N1>>NC(Cl)CC=C=O  355 ± 2  +140 ± 2
O=C1CCC(Cl)N1>>N=C(Cl)CCC=O  392 ± 2  +118 ± 2
O=C1CCC(Cl)N1>>N[C@H](Cl)[C@H]1CC1=O  399 ± 2  +225 ± 2
O=C1CCC(Cl)N1>>CCC(Cl)N=C=O  434 ± 2  +59 ± 2
O=C1CCC(Cl)N1>>CCC(=O)/N=C\Cl  482 ± 2  +103 ± 2
C=CC1(Br)CCSC1>>Br.C=CC1=CCSC1  194 ± 2  +62 ± 3
C=CC1(Br)CCSC1>>Br.C=CC1=CSCC1  197 ± 2  +56 ± 2
C=CC1(Br)CCSC1>>Br.C=C=C1CCSC1  253 ± 2  +134 ± 2
C=NC(C#CC)/C=C\N>>C=N[C@H]1/C(=C\C)[C@@H]1C=N  219 ± 3  +16 ± 3
C=NC(C#CC)/C=C\N>>CC#CC1C=CNCN1  234 ± 3  -44 ± 3
C=NC(C#CC)/C=C\N>>N/C=C\C1C#CCCN1  266 ± 3  +86 ± 3
C=NC(C#CC)/C=C\N>>C=C=C1[C@H](CN)[C@H]1N=C  270 ± 3  +92 ± 3
CCNC(=S)N=C=O>>CCN=C=S.N=C=O  204 ± 2  +56 ± 2
CCNC(=S)N=C=O>>CCN=C=S.N#CO  206 ± 2  +159 ± 2
CCNC(=S)N=C=O>>C/C=[NH+]/C(=S)/N=C\[O-]  239 ± 2  +131 ± 2
CCNC(=S)N=C=O>>CC/N=C1/NC(=O)S1  274 ± 2  +38 ± 2
CCNC(=S)N=C=O>>C.C=NC(=S)N=C=O  411 ± 2  +142 ± 2
CCC[C@](OC)(ON)[C@H](C)O>>C.CCCC(C=O)(OC)ON  392 ± 3  +65 ± 3
CCC[C@](OC)(ON)[C@H](C)O>>CCC.CO/C(ON)=C(\C)O  525 ± 3  +103 ± 3